Calculated relative energies of isomers, kcal/mol (electronic energies, gas phase; best shapes found; from a machine-learned potential, ±0.6 kcal/mol)

[SiH3]ON=C1C[SiH2]C1 < [SiH3]C12C[SiH2]ON1C2 < O=NC1([SiH3])C[SiH2]C1 < O=NCC1([SiH3])C[SiH2]1
0, 8, 36, 50

C=CC1=NCNS1 < C=NSC1=NCC1 < C1=C2SNCN2C1
0, 25, 32

CCONC(=O)F < CCOC(=O)NF < CCO/N=C(/O)F
0, 12, 15

CC(C)C1CCCC1=N < C=C(C(=N)CC)C(C)C < C=C(/C(N)=C\C)C(C)C ≈ C=C(/N=C/CC)C(C)C < CC(C)C1(C)CCC1=N < CC(C)[C@]1(C)C(=N)[C@@H]1C
0, 14, 18, 18, 19, 38

C[C@H]1C(F)=CC(=O)[C@H]1O < O=C1C/C(=C\O)C(F)C1 < C=C1[C@H](O)C(=O)C[C@H]1F < C=C1[C@H](O)C(=O)C[C@@H]1F < C[C@H](C=O)[C@@H](F)C=C=O < C/C(=C\O)C(F)C=C=O
0, 3, 8, 9, 18, 24

N#Cc1nncnc1BN < N#C/N=C/N=C(/BN)C#N < N#CN1C=NC(BN)=C=N1
0, 7, 65

C=C(OCF)/C(Br)=C/C < C=C/C(Br)=C(\C)OCF < CC1CC(OCF)=C1Br
0, 1, 5

OC1CCC(F)=NC1 < C=C(O)CCC(=N)F < CC/C(F)=N\CC=O < C/N=C(/F)CCC=O < C=NC(F)CCC=O
0, 6, 13, 14, 19

O=C[C@]1(Cl)P=C(O)[C@@H]1Cl < O=CC1(Cl)PC(O)=C1Cl < O=C/C(Cl)=C(/Cl)C(O)=P < O=C1P[C@]2(Cl)[C@H](O)[C@]12Cl < OC1=P[C@]2(Cl)[C@H](O)[C@]12Cl
0, 3, 10, 15, 26

O=P(O)(O)OCOC(F)(F)F < O=P([O-])(O)[OH+]COC(F)(F)F ≈ O=P([O-])([OH2+])OCOC(F)(F)F < OP1(O)(O)OC1OC(F)(F)F
0, 32, 32, 42